Calculated reactions, lowest barriers found (electronic energies, gas phase; reactants and products apart; closed-shell steps only)

**CC(O)(O)C=N.CON1OP1C(=O)CCl**

| product | barrier (kcal/mol) | reaction energy (kcal/mol) | kind |
|---|---|---|---|
| CON1OP1OC(C)(O)C=N.O=CCCl | 45.8 ± 1.1 | -17.5 ± 1.1 |  |
| CON1OP1[C@@](O)(CCl)O[C@](C)(O)C=N | 46.3 ± 1.1 | -10.2 ± 1.1 | addition |

**C#CO/C=N\C**

| product | barrier (kcal/mol) | reaction energy (kcal/mol) | kind |
|---|---|---|---|
| C/N=C\C=C=O | 38.4 ± 0.4 | -38.9 ± 0.4 | [1,3] shift of a group |
| C#N.CC=C=O | 73.7 ± 0.4 | -31.9 ± 0.5 | loss of hydrogen cyanide |

**C=C[C@@]1(N)C[C@@]1(C)C(N)=C=O**

| product | barrier (kcal/mol) | reaction energy (kcal/mol) | kind |
|---|---|---|---|
| C[C@H]1C(=O)C(=N)[C@]2(C)C[C@]12N | 37.6 ± 0.8 | -36.5 ± 0.8 |  |
| C=C=C(N)C(C)(C)C(N)=C=O | 55.4 ± 0.8 | 4.7 ± 0.8 |  |
| C[C@H]1NC(=C=O)[C@]2(C)C[C@]12N | 60.0 ± 0.8 | -13.0 ± 0.8 |  |
| C=C[C@@]1(N)C[C@@]1(C)C(=N)C=O | 79.8 ± 0.9 | -10.2 ± 0.8 | [1,3] hydrogen shift |
| C=CC(=N)C(C)(C)C(N)=C=O | 91.0 ± 0.8 | -10.9 ± 0.8 |  |

**CN[C@@H](C)[C@]1(C)ON=C[C@H]1C**

| product | barrier (kcal/mol) | reaction energy (kcal/mol) | kind |
|---|---|---|---|
| C[C@@H]1CN2O[C@@]1(C)[C@H](C)N2C | 69.1 ± 2.1 | 11.1 ± 0.8 |  |
| C=C[C@]1(C)ON=C[C@H]1C.CN | 74.0 ± 0.8 | 21.1 ± 0.8 | loss of methylamine |
| C.C/N=C/[C@]1(C)ON=C[C@H]1C | 86.5 ± 2.2 | 13.1 ± 0.8 | loss of methane |

**C=C(SCC)[C@@]1(C)[C@H](C)[C@@H]1N**

| product | barrier (kcal/mol) | reaction energy (kcal/mol) | kind |
|---|---|---|---|
| C=C.CC(=S)[C@@]1(C)[C@H](C)[C@@H]1N | 48.0 ± 0.8 | 19.4 ± 0.8 | loss of ethylene |
| C=CC(N)/C(C)=C(\C)SCC | 57.6 ± 2.1 | -3.5 ± 0.8 |  |
| C=C.C=C(S)[C@@]1(C)[C@H](C)[C@@H]1N | 76.7 ± 0.8 | 26.3 ± 0.8 | loss of ethylene |
| C#C[C@@]1(C)[C@H](C)[C@@H]1N.CCS | 88.3 ± 0.8 | 37.0 ± 0.8 |  |

**C#CCCNP.N=NC1CCO1**

| product | barrier (kcal/mol) | reaction energy (kcal/mol) | kind |
|---|---|---|---|
| C=C(CCNP)N/N=C1\CCO1 | 35.8 ± 0.8 | -46.4 ± 0.8 | addition |

**CC1=C=CCC2=NC12**

| product | barrier (kcal/mol) | reaction energy (kcal/mol) | kind |
|---|---|---|---|
| C=CC1=C(C)C1C#N | 28.0 ± 2.1 | -43.6 ± 0.6 |  |
| CC#C[C@@H]1C[C@@]12C=N2 | 47.4 ± 0.6 | 5.5 ± 0.6 | [3,3] sigmatropic shift |
| CC1=C2C(=N)CC=C12 | 51.6 ± 0.6 | -1.8 ± 0.6 |  |

**C[C@@H]1COC(=S)[C@H]1Cl**

| product | barrier (kcal/mol) | reaction energy (kcal/mol) | kind |
|---|---|---|---|
| CC1=CC(=S)OC1.Cl | 59.4 ± 0.6 | 8.2 ± 0.6 | loss of hydrogen chloride |
| CC1COC(S)=C1Cl | 66.2 ± 0.6 | 12.8 ± 0.6 |  |
| C=CCO/C(S)=C\Cl | 71.0 ± 0.6 | 35.7 ± 0.6 |  |
| C=C(C)C(Cl)C(O)=S | 80.9 ± 0.6 | 8.2 ± 0.6 |  |
| CC(CO)C(Cl)=C=S | 82.0 ± 0.6 | 28.3 ± 0.6 |  |
| C[C@H](C=O)[C@H](Cl)C=S | 82.8 ± 0.6 | 14.5 ± 0.6 |  |
| S[C@]12C[C@H](CO1)[C@@H]2Cl | 86.4 ± 0.6 | 24.9 ± 0.6 |  |

**CCC(Cl)/C(C)=C/SC**

| product | barrier (kcal/mol) | reaction energy (kcal/mol) | kind |
|---|---|---|---|
| C/C=C/C(C)=C/SC.Cl | 43.8 ± 0.6 | 14.9 ± 0.6 | loss of hydrogen chloride |
| C=C.CSC/C(C)=C/Cl | 65.2 ± 0.6 | 28.9 ± 0.6 | loss of ethylene |
| C.C=C(C=S)C(Cl)CC | 71.0 ± 0.6 | 21.0 ± 0.6 | loss of methane |

**F/C(S)=C(/S)Br**

| product | barrier (kcal/mol) | reaction energy (kcal/mol) | kind |
|---|---|---|---|
| F.S=C=C(S)Br | 51.7 ± 0.4 | 14.9 ± 0.4 | loss of hydrogen fluoride |
| FC(S)C(=S)Br | 55.9 ± 0.4 | -5.0 ± 0.4 | [1,3] hydrogen shift |
| Br.FC(S)=C=S | 56.3 ± 0.4 | 24.1 ± 0.4 | loss of hydrogen bromide |

**CON(C)C=S.[SiH3]C1=NN1**

| product | barrier (kcal/mol) | reaction energy (kcal/mol) | kind |
|---|---|---|---|
| CON(C)CS[SiH2]C1=NN1 | 29.9 ± 0.7 | -31.6 ± 0.7 | addition |
| CON(C)C(S)N1NC1=[SiH2] | 36.0 ± 0.7 | 10.1 ± 0.7 | addition |

**C/C=C/C(O)PN**

| product | barrier (kcal/mol) | reaction energy (kcal/mol) | kind |
|---|---|---|---|
| CC(/C=C/O)PN | 39.5 ± 0.6 | -2.1 ± 0.5 | [1,3] shift of a group |
| CC[C@@H]1[C@H](O)P1N | 44.6 ± 0.5 | 0.3 ± 0.5 |  |
| CC/C=C/O.N=P | 47.1 ± 0.5 | 30.8 ± 0.5 |  |
| C/C=C/C=P\N.O | 57.2 ± 0.5 | 2.1 ± 0.5 | loss of water |
| C/C=C/C=P/N.O | 57.5 ± 0.5 | 2.7 ± 0.5 | loss of water |
| CC[C@@H]1O[C@H]1PN | 73.1 ± 0.5 | 9.7 ± 0.5 |  |
| C/C=C/C=O.NP | 73.8 ± 0.5 | 13.9 ± 0.5 |  |